Lowest calculated barriers found (electronic energies, gas phase; reactants and products apart)

C#N.COC(=O)CC#N

| product | barrier (kJ/mol) | reaction energy (kJ/mol) | kind |
|---|---|---|---|
| CO/C(=C/C#N)OC=N | 175 ± 3 | 56 ± 3 | addition |
| [C-]#[N+]C(=N)CC(=O)OC | 251 ± 3 | 36 ± 3 | addition |
| C=NN=C=CC(=O)OC | 255 ± 3 | 158 ± 3 | addition |
| C=C=N/C=N\C(=O)OC | 269 ± 3 | 73 ± 3 |  |

C#N.N#CC[N+](=O)[O-]

| product | barrier (kJ/mol) | reaction energy (kJ/mol) | kind |
|---|---|---|---|
| N#C/C=[N+](/[O-])OC=N | 157 ± 2 | 16 ± 2 | addition |
| C=NO/[N+]([O-])=C\C#N | 275 ± 3 | 160 ± 2 | addition |

CC#CCC#N.F

| product | barrier (kJ/mol) | reaction energy (kJ/mol) | kind |
|---|---|---|---|
| CC#CCC(=N)F | 194 ± 2 | -25 ± 2 | addition |
| C/C(F)=C\CC#N | 200 ± 2 | -109 ± 2 | addition |
| C/C=C(/F)CC#N | 211 ± 2 | -100 ± 2 | addition |

CC#N.F

| product | barrier (kJ/mol) | reaction energy (kJ/mol) | kind |
|---|---|---|---|
| CC(=N)F | 196 ± 1 | -14 ± 1 | addition |
| C/C=N/F | 383 ± 1 | 186 ± 1 | addition |
| CF.[C-]#[NH+] | 441 ± 1 | 155 ± 1 |  |
| C.N#CF | 478 ± 1 | 134 ± 1 |  |
| N#CCF.[H][H] | 503 ± 1 | 140 ± 1 |  |

CC(C)(C)CC#N.F

| product | barrier (kJ/mol) | reaction energy (kJ/mol) | kind |
|---|---|---|---|
| CC(C)(C)CC(=N)F | 197 ± 2 | -7 ± 2 | addition |
| CC(C)(C)C/C=N/F | 382 ± 2 | 191 ± 2 | addition |

F.N#CCC1CO1

| product | barrier (kJ/mol) | reaction energy (kJ/mol) | kind |
|---|---|---|---|
| N=C(F)CC1CO1 | 193 ± 2 | -16 ± 2 | addition |